Easiest reactions found, calculated (gas phase, no zero-point energy; relative to separate molecules; products apart, ions in contact; closed-shell steps only; machine-learned potential)

product, barrier, reaction energy (kcal/mol)

From FN1N2NN12.N=C/C=C\CO
OC/C=C\CNN1N2N(F)N12	84.3 ± 0.8	5.2 ± 0.8

---

From CC1=C2CC12Br.OC1(O)CO1
CC1=C(Br)C[C@@H]1O[C@@]1(O)CO1	11.4 ± 0.8	-58.5 ± 0.8

---

From CC(C(=O)[O-])C(F)(F)F
C/C(=C(\[O-])O)C(F)(F)F	46.4 ± 0.6	17.2 ± 0.6
CC(C(=O)[O-])=C(F)F.F	69.3 ± 0.7	7.9 ± 0.6
CC(C(=O)F)C([O-])(F)F	75.7 ± 0.6	0.8 ± 0.6

---

From C=C(F)C1=CCC1
C=CC(=C)C(=C)F	35.9 ± 0.5	-5.6 ± 0.5
FC1=C2CCC2C1	57.4 ± 0.5	31.2 ± 0.5
C/C(F)=C1\C=CC1	79.8 ± 0.5	2.1 ± 0.5
C/C(F)=C1/[C@H]2C[C@@H]12	85.9 ± 0.5	27.7 ± 0.5
C=C=C1C=CC1.F	87.7 ± 0.6	29.9 ± 0.5

---

From CCC/C(C)=C(/S)CBr
Br.C=C(S)/C(C)=C/CC	39.2 ± 0.7	20.5 ± 0.7
CCCC(C)C(=S)CBr	49.9 ± 0.6	-0.6 ± 0.6
C=C.C=C(C)C(S)CBr	61.9 ± 0.6	28.8 ± 0.6
C=C(C)/C(S)=C/Br.CC	75.4 ± 2.1	23.4 ± 0.6
CC1(C(S)CBr)CCC1	97.7 ± 0.6	7.5 ± 0.6

---

From NC/C=N/O[Si](Cl)(CO)NN
N#CCN.NN[Si](O)(Cl)CO	58.1 ± 0.8	-32.4 ± 0.8
NN[Si@@](Cl)(CO)ON[C@H]1CN1	70.3 ± 0.8	21.6 ± 0.8

---

From CP(C)CCC(=O)[O-]
CP(C)C/C=C(\[O-])O	53.7 ± 0.6	19.7 ± 0.6
[CH2-]CC(=O)OP(C)C	71.3 ± 0.6	53.1 ± 0.6

---

From CC(Cl)C(=O)[O-]
C=CC(=O)O.[Cl-]	35.5 ± 0.4	0.1 ± 0.4
CC1OC1=O.[Cl-]	38.4 ± 0.4	19.2 ± 0.4
C/C(Cl)=C(/[O-])O	50.5 ± 0.4	25.1 ± 0.4
CO/C([O-])=C/Cl	96.8 ± 0.4	39.4 ± 0.4

---

From C=C1O[C@@H]2C[C@@H]2C/C1=C(\C)Br
C[C@]1(Br)CC2=C1C[C@H]1C[C@H]1O2	43.9 ± 0.8	-0.6 ± 0.8
CC(=O)/C(CC1C=C1)=C(/C)Br	62.4 ± 0.8	22.3 ± 0.8
C=C(O)/C(CC1C=C1)=C(/C)Br	82.7 ± 0.8	33.9 ± 0.8
C=C1OCC=CC/C1=C(\C)Br	88.5 ± 0.8	-6.6 ± 0.8

---

From CSC#C/C(C)=C(/CN)CO
C=C(C#CSC)C(=C)CO.N	55.9 ± 0.8	15.8 ± 0.8
CS/C=C1/OCC(CN)=C1C	56.2 ± 0.8	-25.5 ± 0.8
CSC#C[C@]1(C)[C@H](CN)[C@@H]1O	65.2 ± 0.8	7.4 ± 0.8
C=[S+][C-]=C=C(C)C(CN)CO	65.2 ± 0.8	40.7 ± 0.8
C=C(CN)C(C)=C=C(O)SC	67.1 ± 0.8	-3.9 ± 0.8
CSC1=C=C(C)C(CN)CO1	80.0 ± 0.8	10.3 ± 0.8
C=C(C#CSC)C(=C)CN.O	82.4 ± 0.8	12.4 ± 0.8

---

From C[C@@H]1[C@@H]2N(C)[C@]12C
C/C=C/C(C)=N\C	37.3 ± 0.5	-46.2 ± 0.5
C[C]N(C)/C=C\C	39.5 ± 0.5	-1.7 ± 0.5
C[C@@H]1[C]N(C)[C@@H]1C	49.6 ± 0.5	-4.8 ± 0.5
C=C1[C@@H](NC)[C@H]1C	71.5 ± 0.5	-16.1 ± 0.5

---

From CC(=O)OCC(CCl)C(=O)[O-]
CC(=O)OCC1COC1=O.[Cl-]	16.8 ± 0.8	2.5 ± 0.8
C=CCOC(C)=O.O=C=O.[Cl-]	32.6 ± 0.8	-5.4 ± 0.8
C=CC(=O)OC(C)=O.C=O.[Cl-]	47.2 ± 0.8	23.0 ± 0.8
C=C(COC(C)=O)C(=O)O.[Cl-]	49.6 ± 0.8	-0.5 ± 0.8